[1,2] hydrogen shift: 12 computed examples (gas phase, no zero-point energy; closed-shell steps only; machine-learned potential)

barrier, reaction energy in kJ/mol
CC1OCC(=O)NS1 → CC1OCC([O-])=N[SH+]1: 285 ± 2, 144 ± 2
C=C=CCCC1=CN(C)N1 → C=C=CCCC1C=[N+](C)[N-]1: 180 ± 3, 59 ± 3
CC1OCN=C1ON=C=O → CC1O[CH-][NH+]=C1ON=C=O: 348 ± 3, 206 ± 3
CC1=C2C(F)=[PH]12 → CC1=C2C(F)P12: 68 ± 2, -110 ± 2
CB1CCN=C1N → C[B-]1=C(N)[NH+]=CC1: 284 ± 3, 91 ± 2
ON=C=C=C=S → [O-]NC#CC#[S+]: 257 ± 2, 104 ± 9
CCC(C)(O)N(C)S → CCC(C)(O)[NH+](C)[S-]: 157 ± 2, 14 ± 2
C=C(P)/C(=N\O)C1CO1 → C=C(P)/C(=[NH+]\[O-])C1CO1: 241 ± 3, 26 ± 3
C=C(OC=N)C(=O)C/C=N\N → C=C(OC=N)C(=O)C[C]NN: 349 ± 3, 172 ± 3
O=C(O)N(O)CO → O=C(O)[NH+]([O-])CO: 236 ± 2, 124 ± 2
CNN(C)C(=S)CN=C(C)C → CNN(C)/C([S-])=C/[NH+]=C(C)C: 288 ± 3, 46 ± 3
C=NC(CC)CC → [CH]NC(CC)CC: 355 ± 2, 155 ± 2